[R]C(Cl)C[O-] (loss of chloride): calculated barriers against R (gas phase, electronic energies; products in contact; closed-shell steps only; lowest routes found; ±0.6 kcal/mol)

R = trifluoromethoxy: [O-]CC(Cl)OC(F)(F)F → O/C=C/OC(F)(F)F.[Cl-]

barrier, reaction energy (kcal/mol)
trifluoromethyl: 44, -51
trifluoromethoxy: 48, -41
phenoxy: 58, -38
cyano: 59, -28
methoxy: 59, -38
4-methylphenyl: 60, -28
4-pyridyl: 60, -28
fluoromethyl: 63, -42